Calculated relative energies of isomers, kJ/mol (electronic energies, gas phase; best shapes found; ±2 kJ/mol)

| isomer | energy |
|---|---|
| CC1=CC(=N)CO1 | 0 |
| CC#CC(=N)CO | 120 |
| CC#C/C(N)=C\O | 134 |
| C=C=C=C(N)CO | 178 |
| C/C=C1N=C/1CO | 221 |

| isomer | energy |
|---|---|
| C/C(N)=C/CCN | 0 |
| CC(=N)CCCN | 3 |
| C=C(N)CCCN | 16 |
| C=C([NH3+])[CH-]CCN | 256 |
| [CH-]=C([NH3+])CCCN | 313 |

| isomer | energy |
|---|---|
| CC(C)(Cl)C=C=CO | 0 |
| C#CC(O)C(C)(C)Cl | 5 |
| C=C1OC1C(C)(C)Cl | 17 |

| isomer | energy |
|---|---|
| C=C/N=C/C1=NCC1CS | 0 |
| C=CN(C=C=CCS)N=C | 154 |
| C=CN1C=C2C(CS)CN21 | 246 |